Calculated reactions (gas phase, no zero-point energy; relative to separate molecules; closed-shell steps only)

**CS(=O)CS.c1ccoc1**

| product | barrier (kcal/mol) |
|---|---|
| CS(=O)CSC1C=CCO1 | 34.1 ± 0.7 |
| C[S+](CS)C1OC=CC1[O-] | 51.0 ± 0.7 |
| [CH2-][S+](CS)OC1CC=CO1 | 65.3 ± 0.7 |
| C[S+]([CH-]S)OC1C=COC1 | 67.5 ± 0.7 |

---

**SCS.c1ccoc1**

| product | barrier (kcal/mol) |
|---|---|
| SCSC1C=CCO1 | 37.5 ± 0.6 |
| SCSC1C=COC1 | 44.3 ± 0.6 |
| SCSC1CC=CO1 | 51.5 ± 0.6 |
| SC(S)C1C=CCO1 | 60.3 ± 0.6 |

---

**NCCS.c1ccoc1**

| product | barrier (kcal/mol) |
|---|---|
| NCCSC1C=CCO1 | 39.8 ± 0.7 |
| NCCSC1C=COC1 | 46.9 ± 0.7 |
| NCCSC1CC=CO1 | 52.6 ± 0.6 |
| NC[C@H](S)[C@@H]1C=CCO1 | 62.6 ± 0.6 |
| SCCNC1C=COC1 | 63.4 ± 0.6 |

---

**FC(F)(F)CS.NN**

| product | barrier (kcal/mol) |
|---|---|
| NNCC(F)(F)F.S | 69.8 ± 0.6 |
| F.NNC(F)(F)CS | 71.4 ± 0.6 |

---

**COCCS.NN**

| product | barrier (kcal/mol) |
|---|---|
| COCCSN.N | 62.8 ± 2.1 |

---

**NC(=O)CS.NN**

| product | barrier (kcal/mol) |
|---|---|
| NNC(N)(O)CS | 43.8 ± 0.5 |